Calculated barriers (gas phase, no zero-point energy)

# CNC/C(C)=C(\O)COCO
→ CNCC(C)C(=O)COCO: Ea = 45 ± 1 kcal/mol
→ C=O.CNC/C(C)=C(\O)CO: Ea = 51 ± 1 kcal/mol
→ CNC/C(C)=C(\O)C=O.CO: Ea = 76 ± 1 kcal/mol
→ C/C=C(\O)COCO.C=NC: Ea = 77 ± 2 kcal/mol
→ CNC[C@@]1(C)OCOC[C@@H]1O: Ea = 78 ± 1 kcal/mol